Computed reactions and their energies (electronic energies, gas phase; relative to separate molecules; from a machine-learned potential, ±2 kJ/mol)

reaction, reaction energy (kJ/mol)
O=[N+]([O-])/C=N/CB(O)O>>C=[N+]1C=[N+]([O-])O[B-]1(O)O,-51
C=NC[N+](=O)[O-].O>>O=[N+]([O-])CNCO,-74